Substituent effects on [R]CC(=O)F with hydroxyborane (addition), calculated (gas phase, no zero-point energy; relative to separate molecules; lowest routes found)

R = bromo: BO.O=C(F)CBr → OBOC(F)CBr

| R | barrier (kJ/mol) | reaction energy (kJ/mol) |
|---|---|---|
| 2-furyl | 66 ± 3 | -179 ± 3 |
| 4-fluorophenyl | 66 ± 4 | -184 ± 4 |
| trifluoromethoxy | 70 ± 3 | -190 ± 3 |
| benzyl | 76 ± 4 | -174 ± 4 |
| bromo | 77 ± 2 | -195 ± 2 |
| hydroxymethyl | 78 ± 2 | -170 ± 2 |
| H | 79 ± 2 | -175 ± 2 |
| fluoro | 80 ± 2 | -187 ± 2 |
| chloro | 80 ± 2 | -192 ± 2 |
| difluoromethyl | 80 ± 3 | -184 ± 3 |
| 4-methoxyphenyl | 81 ± 4 | -182 ± 4 |
| fluoromethyl | 82 ± 2 | -178 ± 2 |
| methoxymethyl | 83 ± 3 | -179 ± 3 |
| dimethylamino | 85 ± 3 | -180 ± 3 |